Isomers, calculated energies in kcal/mol (electronic energies, gas phase; best shapes found; from a machine-learned potential)

C=CCNC(=O)C=O < O=CC1=NCCCO1 < O/C=C1/N=CCCO1 < O=C/C=N/CCC=O < C=CC/N=C(\O)C=O
0.0, 2.8 ± 0.6, 11.7 ± 0.6, 15.7 ± 0.6, 16.3 ± 0.6

C/C=C/BCC(C)(C)C < B/C(=C\C)CC(C)(C)C < BCC(C)(C)C/C=C/C < C[C@@H]1B[C@@H]1CC(C)(C)C
0.0, 10.8 ± 0.6, 15.8 ± 0.6, 28.2 ± 0.6

CNNCC(=O)C(Cl)(Br)NN < CNNC[C@@]1(O)NN[C@@]1(Cl)Br < CNNCC(O)(Cl)C1(Br)NN1
0.0, 8.7 ± 0.8, 11.1 ± 0.8

CC(=O)CC(N=O)c1ccc(F)cc1 < O=CCCC(N=O)c1ccc(F)cc1 < O=N[C@@H](C[C@H]1CO1)c1ccc(F)cc1 < O=N[C@H]1C[C@]2(CO2)[C@H]2C=C(F)CC=C12
0.0, 5.4 ± 1.0, 28.3 ± 1.0, 44.0 ± 1.0

C/N=C(\C=C/O)/C=C/C(C)=N < C/N=C(/C=C=C(C)N)CC=O < C=N[C@@]1(C=C=C(C)N)C[C@H]1O < C/C(N)=C1\C=C2CC(O1)N2C
0.0, 10.9 ± 0.8, 31.9 ± 0.8, 60.3 ± 0.8

CC(O)/N=C(\N[SiH2]Cl)C(=O)Cl < CC(O)/N=C(/N[SiH2]Cl)C(=O)Cl < CC(O)N1OC(Cl)=C1N[SiH2]Cl
0.0, 1.5 ± 0.8, 70.7 ± 0.8

C=C=NCC(F)(C=N)CC=N < C=C=NCC1(F)CC=NNC1 < F[C@@]12CC=NN[C@H]1[C@@H]1CN1C2 < C=C=NCC1(F)C[C]NNC1
0.0, 0.7 ± 0.8, 2.3 ± 0.8, 40.2 ± 0.8

O/N=C(\CF)CCF < CC(F)(CCF)N=O < O=NC(CF)CCF
0.0, 9.9 ± 0.6, 17.0 ± 0.6

N#C/C(COc1ccccc1)=N/O < c1ccc(OCc2cnon2)cc1 < N#CC(COc1ccccc1)N=O
0.0, 3.9 ± 0.9, 15.2 ± 0.9

C#CC(=O)C(=C=CC)CC < C#C/C(O)=C(/C#CC)CC < C=C(C#CC)C(O)=C=CC
0.0, 3.3 ± 0.4, 6.5 ± 0.4